Calculated start, saddle point and product (gas phase, no zero-point energy; from a machine-learned potential, ±0.7 kcal/mol)

C=C1CC[C@H](C)[C@@H](O)[C@@H]1F → C/C(=C/F)CCC(C)C=O

Reactant (Å):
C -2.67 -0.79 -0.25
C -1.57 -0.09 -0.55
C -1.26 1.28 -0.01
C 0.25 1.45 0.22
C 0.89 0.13 0.64
C 2.33 0.29 1.09
C 0.78 -0.90 -0.49
O 0.80 -2.23 0.02
C -0.47 -0.69 -1.35
F -0.14 0.19 -2.39
H -2.84 -1.77 -0.68
H -3.43 -0.39 0.41
H -1.81 1.44 0.92
H -1.61 2.03 -0.72
H 0.43 2.21 0.98
H 0.73 1.80 -0.69
H 0.30 -0.26 1.48
H 2.77 -0.68 1.33
H 2.93 0.74 0.29
H 2.40 0.93 1.97
H 1.64 -0.83 -1.15
H 0.09 -2.31 0.66
H -0.76 -1.64 -1.81

Transition state (Å), 46.3 kcal/mol above it:
C -2.15 -1.21 -0.05
C -1.47 -0.13 -0.67
C -1.29 1.21 -0.01
C 0.20 1.46 0.27
C 0.90 0.18 0.71
C 2.40 0.41 0.92
C 0.68 -1.02 -0.23
O 0.23 -2.11 0.31
C -0.48 -0.52 -1.58
F 0.14 0.43 -2.33
H -2.57 -1.96 -0.72
H -2.80 -0.95 0.78
H -1.86 1.21 0.92
H -1.70 2.00 -0.64
H 0.30 2.22 1.06
H 0.68 1.87 -0.62
H 0.46 -0.14 1.66
H 2.89 -0.50 1.26
H 2.87 0.72 -0.02
H 2.57 1.19 1.65
H 1.47 -1.16 -0.98
H -1.11 -1.81 0.36
H -0.58 -1.45 -2.13

Product (Å), at 8.9 kcal/mol:
C -2.21 -1.25 -0.16
C -1.49 -0.12 -0.83
C -1.10 1.08 -0.02
C 0.41 1.23 0.19
C 1.07 0.08 0.93
C 2.50 0.44 1.33
C 1.15 -1.16 0.08
O 0.82 -2.27 0.43
C -1.22 -0.20 -2.13
F -0.59 0.81 -2.77
H -2.45 -2.05 -0.86
H -3.15 -0.90 0.28
H -1.59 1.02 0.96
H -1.47 1.98 -0.50
H 0.60 2.15 0.75
H 0.90 1.36 -0.78
H 0.49 -0.18 1.83
H 2.98 -0.37 1.87
H 3.10 0.65 0.44
H 2.50 1.33 1.96
H 1.60 -1.00 -0.92
H -1.61 -1.68 0.64
H -1.46 -1.02 -2.79

Bond lengths, start to saddle to product (Å; atoms in order): C7–C9 1.53, 1.86, 3.38; O8–H22 0.96, 1.38, 2.51; C1–H22 3.28, 1.27, 1.09


C[C+](C)Cc1ccncc1 → C[C@H]1CC2=CC=[N+]=C[C@H]2C1

Reactant (Å):
C -1.17 -0.90 -1.73
C -0.45 0.31 -1.30
C 0.77 0.69 -2.03
C -0.97 1.13 -0.23
C -0.14 0.34 0.81
C 1.15 0.74 1.15
C 1.82 0.04 2.15
N 1.30 -1.02 2.78
C 0.06 -1.40 2.44
C -0.69 -0.77 1.46
H -0.49 -1.72 -1.99
H -1.67 -0.60 -2.66
H -1.93 -1.22 -1.04
H 0.43 0.95 -3.04
H 1.28 1.55 -1.60
H 1.45 -0.15 -2.14
H -2.03 1.01 -0.04
H -0.65 2.17 -0.26
H 1.62 1.60 0.69
H 2.81 0.33 2.46
H -0.34 -2.25 2.97
H -1.69 -1.12 1.24

Transition state (Å), 32.4 kcal/mol above it:
C -0.74 -1.09 -1.88
C -0.22 0.30 -1.63
C 1.19 0.50 -1.65
C -0.90 1.07 -0.48
C -0.31 0.47 0.78
C 1.04 0.67 1.06
C 1.62 -0.03 2.12
N 0.95 -0.89 2.88
C -0.35 -1.05 2.62
C -1.02 -0.39 1.59
H -0.17 -1.60 -2.65
H -1.78 -1.05 -2.20
H -0.69 -1.67 -0.96
H -0.31 0.92 -2.59
H 1.60 1.49 -1.47
H 1.87 -0.26 -2.02
H -1.97 0.93 -0.54
H -0.68 2.14 -0.54
H 1.62 1.46 0.60
H 2.66 0.14 2.39
H -0.87 -1.77 3.24
H -2.07 -0.59 1.42

Product (Å), at -0.8 kcal/mol:
C -0.46 -1.03 -1.99
C -0.12 0.41 -1.63
C 1.26 0.50 -0.92
C -1.13 0.96 -0.60
C -0.55 0.47 0.68
C 0.91 0.49 0.59
C 1.61 -0.32 1.60
N 0.99 -0.96 2.55
C -0.36 -0.87 2.61
C -1.16 -0.09 1.78
H 0.28 -1.44 -2.68
H -1.44 -1.10 -2.45
H -0.46 -1.67 -1.10
H -0.12 1.02 -2.53
H 1.79 1.41 -1.18
H 1.89 -0.35 -1.18
H -2.15 0.63 -0.76
H -1.12 2.05 -0.58
H 1.18 1.49 1.00
H 2.69 -0.31 1.62
H -0.82 -1.51 3.35
H -2.24 -0.10 1.90

Changing bonds at start, saddle and product (Å; atoms numbered as listed): C3–H14 1.10, 1.82, 2.18; C2–H14 2.05, 1.15, 1.09; C3–C6 3.20, 2.72, 1.55


CCCC1(C)CC1=C=C=O → CCC[C@@]12C[C@]1(C#CO)C2

Reactant (Å):
C 1.29 0.89 2.56
C 0.25 0.28 1.62
C 0.87 -0.14 0.30
C -0.09 -0.63 -0.77
C 0.59 -1.12 -2.03
C -1.41 -1.31 -0.38
C -1.38 0.04 -0.94
C -2.07 1.10 -1.32
C -1.92 2.30 -1.81
O -2.05 3.38 -2.25
H 0.85 1.17 3.51
H 2.09 0.18 2.75
H 1.73 1.78 2.12
H -0.22 -0.58 2.11
H -0.55 1.01 1.44
H 1.60 -0.93 0.49
H 1.42 0.70 -0.12
H 1.24 -1.97 -1.80
H -0.14 -1.43 -2.78
H 1.20 -0.33 -2.46
H -1.66 -1.41 0.67
H -1.77 -2.11 -1.02

Transition state (Å), 92.8 kcal/mol above it:
C 1.60 0.33 2.85
C 0.48 0.00 1.88
C 0.99 -0.15 0.45
C -0.11 -0.41 -0.52
C -0.03 -0.24 -2.05
C -1.43 -1.16 -0.41
C -1.31 0.23 -0.95
C -2.02 1.44 -1.15
C -1.93 1.76 -2.35
O -1.44 1.53 -3.48
H 1.23 0.42 3.87
H 2.36 -0.46 2.84
H 2.09 1.26 2.58
H -0.01 -0.92 2.19
H -0.28 0.79 1.91
H 1.72 -0.96 0.40
H 1.50 0.77 0.15
H -0.03 -1.18 -2.60
H -0.80 0.59 -2.99
H 0.80 0.42 -2.27
H -1.87 -1.19 0.58
H -1.63 -2.00 -1.05

Product (Å), at 23.1 kcal/mol:
C 1.00 1.21 2.55
C 0.19 0.32 1.62
C 1.08 -0.39 0.61
C 0.32 -1.21 -0.38
C 0.63 -1.46 -1.82
C -1.08 -1.71 -0.37
C -0.64 -0.76 -1.44
C -1.08 0.56 -1.74
C -1.45 1.67 -2.01
O -1.82 2.92 -2.23
H 0.36 1.69 3.29
H 1.76 0.64 3.08
H 1.51 2.00 1.99
H -0.36 -0.42 2.21
H -0.56 0.92 1.09
H 1.80 -1.02 1.14
H 1.67 0.35 0.06
H 0.56 -2.47 -2.22
H -2.40 2.94 -2.99
H 1.41 -0.85 -2.26
H -1.74 -1.31 0.39
H -1.29 -2.74 -0.65

Changing bonds at start, saddle and product (Å; atoms numbered as listed): C5–H19 1.09, 1.47, 5.47; C5–C7 2.53, 1.75, 1.50; O10–H19 5.20, 1.24, 0.96